Lowest calculated barriers found (electronic energies, gas phase; products apart; machine-learned potential)

# C=CCO/C=C/O
  C=CCC(O)C=O   activation energy 26.4 ± 0.3 kcal/mol, ΔE -22.9 ± 0.3 kcal/mol  ([3,3] sigmatropic shift)
  C=CC.O=C=CO   activation energy 51.7 ± 0.3 kcal/mol, ΔE 15.1 ± 0.3 kcal/mol  (loss of propene)
  C=C[CH-]/[O+]=C\CO   activation energy 53.2 ± 0.3 kcal/mol, ΔE 34.6 ± 0.3 kcal/mol  ([1,4] hydrogen shift)
  C=C=C.O=CCO   activation energy 57.2 ± 0.3 kcal/mol, ΔE 13.9 ± 0.3 kcal/mol
  C=CCOCC=O   activation energy 62.0 ± 0.3 kcal/mol, ΔE -8.2 ± 0.3 kcal/mol  ([1,3] hydrogen shift)
  C#COCC=C.O   activation energy 80.8 ± 0.3 kcal/mol, ΔE 31.7 ± 0.3 kcal/mol  (loss of water)
  CC1COC=C1O   activation energy 90.4 ± 0.3 kcal/mol, ΔE -21.7 ± 0.3 kcal/mol

# C=C(CO/C=C\C#N)C(F)F
  C=C(CC(C#N)C=O)C(F)F   activation energy 31.4 ± 0.8 kcal/mol, ΔE -12.9 ± 0.8 kcal/mol  ([3,3] sigmatropic shift)
  C=C(COC=C=C=N)C(F)F   activation energy 106.2 ± 0.8 kcal/mol, ΔE 34.9 ± 0.8 kcal/mol

# C=CCO/C=C/CCl
  C=CCC(C=O)CCl   activation energy 32.1 ± 0.6 kcal/mol, ΔE -16.8 ± 0.6 kcal/mol  ([3,3] sigmatropic shift)
  CC1COC=C1CCl   activation energy 90.4 ± 0.6 kcal/mol, ΔE -21.3 ± 0.6 kcal/mol